Lowest calculated barriers found (gas phase, no zero-point energy; products apart; closed-shell steps only; ±0.6 kcal/mol)

Start: C[C@@]1(CN)C[C@H](Cl)C1

| product | barrier (kcal/mol) | reaction energy (kcal/mol) | kind |
|---|---|---|---|
| CC1(CN)C=CC1.Cl | 59.9 | 24.7 | loss of hydrogen chloride |
| C[C@]1(CN)C[C@H]1CCl | 64.5 | 4.7 |  |
| C=N.C[C@@H]1C[C@@H](Cl)C1 | 104.2 | 24.2 |  |